Calculated barriers (electronic energies, gas phase; closed-shell steps only)

From CC(C)(C)C1C=CCC=C1

| product | barrier (kcal/mol) | kind |
|---|---|---|
| C1=CCCC=C1.C=C(C)C | 59.9 ± 0.4 |  |
| CC(C)(C)[C@@H]1[C@@H]2C=CC[C@@H]21 | 64.2 ± 0.4 |  |
| CC(C)(C)C1=C[C@@H]2C[C@@H]2C1 | 66.3 ± 0.4 |  |
| CC(C)(C)[C@@H]1[C@H]2C=CC[C@H]21 | 66.6 ± 0.4 |  |

* * *

From CCC(O)(OC)C1=C(N)C1

| product | barrier (kcal/mol) | kind |
|---|---|---|
| CCC(=O)C1=C(N)C1.CO | 40.4 ± 0.7 | loss of methanol |
| CCC(O)(OC)C(C)=C=N | 76.7 ± 0.7 |  |
| CC.COC(=O)C1=C(N)C1 | 82.6 ± 0.7 | loss of ethane |

* * *

From C=C(O)C(S)CBr

| product | barrier (kcal/mol) | kind |
|---|---|---|
| C[C@@]1(O)S[C@@H]1CBr | 42.8 ± 0.5 |  |
| Br.C=C(O)CC=S | 56.0 ± 0.5 | loss of hydrogen bromide |
| CC(=O)C(S)CBr | 59.0 ± 0.5 | [1,3] hydrogen shift |
| O/C(=C\CBr)CS | 59.2 ± 2.1 | [1,3] shift of a group |
| Br.C=C(O)C(=C)S | 60.6 ± 0.6 | loss of hydrogen bromide |
| C=C(O)/C=C/Br.S | 67.7 ± 0.5 | loss of hydrogen sulfide |
| C=C=C(S)CBr.O | 78.1 ± 0.5 | loss of water |
| C=C(O)C=S.CBr | 79.8 ± 0.5 | loss of bromomethane |
| C#CC(S)CBr.O | 83.8 ± 0.5 | loss of water |
| C=C=O.SCCBr | 97.2 ± 0.5 | loss of ketene |